Addition, calculated barrier and reaction energy (gas phase, electronic energies; relative to separate molecules; closed-shell steps only; from a machine-learned potential, ±0.8 kcal/mol)

barrier, reaction energy in kcal/mol
C=C(S)C(O)S.S=CCC1CN1 → O[C@H](S)C(=S)CSCC[C@@H]1CN1: 17, -25
CC(F)/N=C\Cl.Cc1csc(Br)c1 → C/C(F)=N/[C@H](Cl)[C@H]1SC(Br)=C[C@@H]1C: 41, -12
COCCS.N=CON=C=S → COCCSC(=S)NOC=N: 45, -27
CC(F)/N=C\Cl.Cc1csc(Br)c1 → C/C(F)=N/[C@H](Cl)[C@@]1(C)C=C(Br)SC1: 47, -11
C=CCc1ccco1.[CH2-][S+](C)C → C=CCC1C=CC(C[S+]([CH2-])C)O1: 62, -3
CN(C)CCl.O=C1CC=CS1 → CN(CCl)CC1CSC(=O)C1: 94, -23
CN(C)CCl.O=C1CC=CS1 → CN(CCl)CC1CCC(=O)S1: 98, -23